Computed reactions and their energies (gas phase, no zero-point energy; products apart; from a machine-learned potential, ±3 kJ/mol)

{
  "reactant": "CC#CCC([SiH3])=C(C)C",
  "reactions_kj_mol": [
    {
      "product": "C/C=C1/CC(=C(C)C)[SiH2]1",
      "reaction_energy": -73
    },
    {
      "product": "C=C=C1CC1([SiH3])C(C)C",
      "reaction_energy": 65
    },
    {
      "product": "CC1=CCC(=C(C)C)[SiH2]1",
      "reaction_energy": -160
    }
  ]
}

---

{
  "reactant": "CNC1(Cl)CCCC1=S",
  "reactions_kj_mol": [
    {
      "product": "C/N=C1\\CCCC1=S.Cl",
      "reaction_energy": 80,
      "type": "loss of hydrogen chloride"
    },
    {
      "product": "CNC1=CCCC1=S.Cl",
      "reaction_energy": 37,
      "type": "loss of hydrogen chloride"
    },
    {
      "product": "CNC1(Cl)CCC=C1S",
      "reaction_energy": 10
    },
    {
      "product": "C=N.SC1=C(Cl)CCC1",
      "reaction_energy": 102
    }
  ]
}